Lowest calculated barriers found (gas phase, no zero-point energy; reactants and products apart; closed-shell steps only)

reactant: C=C=CCSC.O=C/N=C1\CP1
product: CSC/C=C1/CC2(CP2)N=CO1
barrier: 23.6 ± 0.8 kcal/mol
reaction energy: -56.8 ± 0.9 kcal/mol

reactant: CC(Br)CN1BS1
product: CC(Br)C/N=B/S
barrier: 31.0 ± 2.1 kcal/mol
reaction energy: -30.4 ± 0.5 kcal/mol

reactant: CC(Br)CN1BS1
product: CC(Br)/C=N/BS
barrier: 35.9 ± 2.1 kcal/mol
reaction energy: -31.9 ± 0.5 kcal/mol

reactant: CC(Br)CN1BS1
product: CC(Br)C[BH-]1N=[S+]1
barrier: 54.8 ± 0.6 kcal/mol
reaction energy: 18.1 ± 2.1 kcal/mol

reactant: CC(Br)CN1BS1
product: Br.C=CCN1BS1
barrier: 59.9 ± 0.5 kcal/mol
reaction energy: 24.6 ± 0.5 kcal/mol

reactant: CC(Br)CN1BS1
product: CC(CBr)N1BS1
barrier: 62.6 ± 2.1 kcal/mol
reaction energy: -0.2 ± 0.5 kcal/mol

reactant: CPON(C)C(N)(O)SN
product: C=NC(N)(O)SN.C[PH2]=O
barrier: 29.0 ± 0.7 kcal/mol
reaction energy: -24.2 ± 0.7 kcal/mol

reactant: CPON(C)C(N)(O)SN
product: CN([PH](C)=O)C(N)(O)SN
barrier: 29.4 ± 2.1 kcal/mol
reaction energy: -63.1 ± 0.7 kcal/mol

reactant: CPON(C)C(N)(O)SN
product: CPON(C)C(N)=O.NS
barrier: 35.9 ± 0.7 kcal/mol
reaction energy: -2.7 ± 0.7 kcal/mol

reactant: CPON(C)C(N)(O)SN
product: CPON(C)C(=N)SN.O
barrier: 41.2 ± 0.7 kcal/mol
reaction energy: 8.2 ± 0.7 kcal/mol

reactant: CPON(C)C(N)(O)SN
product: CPON(C)C(=O)SN.N
barrier: 41.7 ± 0.7 kcal/mol
reaction energy: -3.5 ± 0.7 kcal/mol

reactant: C=CC#CNN
product: CC=C=[C-][NH+]=N
barrier: 63.5 ± 0.8 kcal/mol
reaction energy: 21.1 ± 0.4 kcal/mol

reactant: C=CC#CNN
product: CC=C=C=NN
barrier: 64.0 ± 0.5 kcal/mol
reaction energy: -4.2 ± 0.5 kcal/mol

reactant: C=CC#CNN
product: C=C=C=C=N.N
barrier: 71.0 ± 0.4 kcal/mol
reaction energy: -2.4 ± 0.4 kcal/mol